Easiest reactions found, calculated (gas phase, electronic energies; reactants and products apart; closed-shell steps only)

Reactions of CC(C)(C)C=[N+]=[N-].COO

| product | reaction energy (kcal/mol) | barrier (kcal/mol) | kind |
|---|---|---|---|
| CO/N=N\C(O)C(C)(C)C | -59.2 ± 0.7 | 19.2 ± 0.7 |  |

Reactions of COCC(C)C1(P)CC1

| product | reaction energy (kcal/mol) | barrier (kcal/mol) | kind |
|---|---|---|---|
| C=C[C@H](P)[C@H](C)COC | -4.1 ± 0.6 | 66.2 ± 0.7 |  |
| C=C[C@H](P)[C@@H](C)COC | -4.5 ± 0.6 | 67.8 ± 0.7 |  |
| CCC(=P)C(C)COC | -7.6 ± 0.6 | 69.5 ± 2.1 |  |
| CC/C(P)=C(\C)COC | -6.8 ± 0.6 | 77.5 ± 2.1 |  |
| COCC(C)=C1CC1.P | 33.8 ± 0.6 | 82.4 ± 0.6 |  |
| CCCOC.P=C1CC1 | 31.2 ± 0.6 | 93.0 ± 0.7 |  |
| C.CC1COPC12CC2 | -18.0 ± 0.6 | 99.0 ± 0.6 | loss of methane |

Reactions of CCC1=C=NCCC1C

| product | reaction energy (kcal/mol) | barrier (kcal/mol) | kind |
|---|---|---|---|
| C/C=C(/C#N)CC.C=C | -15.7 ± 0.6 | 23.2 ± 0.6 | retro-[4+2] cycloaddition |
| C=CC.C=NC#CCC | 26.5 ± 0.6 | 49.2 ± 0.6 | retro-[4+2] cycloaddition |
| [C-]#[N+]CC/C(C)=C/CC | -17.7 ± 0.6 | 52.1 ± 0.6 |  |
| CC[C@H]1C#[N+][CH-]C[C@H]1C | 14.2 ± 0.6 | 52.4 ± 0.6 | hydrogen shift |